Addition, calculated reaction energy and barrier (gas phase, no zero-point energy; relative to separate molecules; closed-shell steps only; from a machine-learned potential, ±0.8 kcal/mol)

reaction energy, barrier in kcal/mol
C=CN(C)C.CC(O)Br → CC(Br)OCCN(C)C: -10.1, 60.2
CC(Br)c1ccco1.c1ccoc1 → C/C(Br)=C1/OC=C[C@H]1[C@H]1C=COC1: +10.6, 48.9
C=C(C)CCBr.C=COC → COC(C)C/C(C)=C\CBr: -23.8, 37.5
C/C(O)=N/C=O.C1CC2N=C2N1 → C[C@](O)(NC=O)N1CC[C@H]2N=C21: -15.1, 31.9